Calculated reactions (gas phase, electronic energies; relative to separate molecules; closed-shell steps only; from a machine-learned potential)

{"reactant": "CC1CN=C1Br.ClCOC1CN1", "reactions_kj_mol": [{"product": "Br.C[C@H]1CN=C1N1C[C@H]1OCCl", "barrier": 108, "error": 4}, {"product": "CCC/N=C(/Br)N1CC1OCCl", "barrier": 333, "error": 4}]}
{"reactant": "CCSC(Cl)Cl", "reactions_kj_mol": [{"product": "CC[S+](Cl)[CH-]Cl", "barrier": 182, "error": 2, "type": "[1,2] shift of a group"}, {"product": "CCCl.S=CCl", "barrier": 321, "error": 2}]}
{"reactant": "CCNN(C)P1CCC1=O", "reactions_kj_mol": [{"product": "CCNP1(=NC)CCC1=O", "barrier": 234, "error": 3, "type": "[1,2] shift of a group"}, {"product": "C=NP1CCC1=O.CCN", "barrier": 292, "error": 3}]}
{"reactant": "C[C@H]1NCO[Si@@H]1N", "reactions_kj_mol": [{"product": "C=N[C@H](C)[Si@@H](N)O", "barrier": 162, "error": 2}, {"product": "CC(NC=O)[SiH2]N", "barrier": 256, "error": 2}, {"product": "CC1[NH2+]CO[Si-]1N", "barrier": 285, "error": 2, "type": "hydrogen shift"}, {"product": "C=C[SiH](N)OCN", "barrier": 296, "error": 2}, {"product": "CC1=NCO[SiH]1N.[H][H]", "barrier": 421, "error": 2, "type": "loss of hydrogen"}]}